Loss of formaldehyde, calculated barrier and reaction energy (gas phase, electronic energies; products apart, ions in contact; closed-shell steps only; ±0.6 kcal/mol)

barrier, reaction energy in kcal/mol
COP(C)(=O)OCO → C=O.COP(C)(=O)O: 20, +16
CON=C=C(F)Cl → C=O.N#CC(F)Cl: 20, -49
CC(CO)C(F)=S → C/C=C(\F)S.C=O: 40, +30
C=C=C(CO)CSN → C=O.CC#CCSN: 46, +21
COCC#[N+]COC → C=C=[NH+]COC.C=O: 48, +4
C=CP(CO)C(C)C → C=CPC(C)C.C=O: 51, +21
C/C=C/C(O)OC → C=O.CC/C=C/O: 51, +16
COCC#[N+]COC → C=O.C[N+]#CCOC: 58, -2
CB(C)CO → C=O.CBC: 83, +27
CC/C(=C\Cl)CO → C=O.CC/C=C\Cl: 89, +21
CB(C)CCCO → C=O.CCB(C)C: 92, +18
CC(CO)C(F)=S → C=O.CCC(F)=S: 92, +18
CC(C)(/C=C/SN)CO → C=O.CC(C)/C=C/SN: 93, +21
COP(=O)(CF)OC → C=O.CO[PH](=O)CF: 95, +46
COCCP(=O)(OC)OC → C=O.COCC[PH](=O)OC: 101, +46